Computed activation energies (electronic energies, gas phase; relative to separate molecules; closed-shell steps only)

Start: C/C(F)=C1\C(F)=CC1O

| product | barrier (kcal/mol) |
|---|---|
| CC(F)=C=C(F)/C=C/O | 32.6 ± 0.6 |
| C=C(F)/C(C=O)=C(\C)F | 70.3 ± 2.1 |
| CC(O)(F)C1=C(F)C=C1 | 74.4 ± 0.6 |
| C=C(F)C1=C(F)CC1O | 76.3 ± 0.7 |
| CC(F)C1=C(F)C=C1O | 83.1 ± 0.7 |

* * *

Start: C/C=C1\N=CCC1=S

| product | barrier (kcal/mol) |
|---|---|
| CC1SC2=C1N=CC2 | 41.2 ± 0.6 |
| C/C=C1\N=CC=C1S | 51.2 ± 2.1 |
| C=CC1=C(S)CC=N1 | 55.1 ± 0.6 |

* * *

Start: C#CCOC=N.N=c1oocc1Cl

| product | barrier (kcal/mol) |
|---|---|
| N=COC=C=C[C@H]1OOC(=N)[C@@H]1Cl | 34.5 ± 0.9 |
| N=COC=C=CC1(Cl)COOC1=N | 39.1 ± 0.9 |
| N=COC=C=CC1(N)OOC=C1Cl | 41.1 ± 0.9 |
| N=COCC1=CC2OOC(=C2Cl)N1 | 47.5 ± 1.0 |

* * *

Start: CC#CCC(F)F

| product | barrier (kcal/mol) |
|---|---|
| CC#C/C=C/F.F | 67.4 ± 0.5 |
| CC#C/C=C\F.F | 67.6 ± 0.5 |
| C=C=C=CC(F)F.[H][H] | 92.7 ± 0.5 |
| CC#CC(F)CF | 102.8 ± 0.5 |

* * *

Start: CN=C=NC(N)(O)S

| product | barrier (kcal/mol) |
|---|---|
| CN=C=NC(N)=O.S | 21.6 ± 0.6 |
| CNC#N.NC(=O)S | 24.2 ± 0.6 |
| CNC#N.NC(O)=S | 25.2 ± 0.6 |
| CN=C=N.NC(=O)S | 33.9 ± 0.6 |
| CN=C=N.NC(O)=S | 38.9 ± 0.6 |

* * *

Start: CN(C)[C@H](F)C[C@@H]1CO1

| product | barrier (kcal/mol) |
|---|---|
| CN(C)C(F)/C=C\CO | 64.8 ± 0.7 |
| CN(C)C(F)/C=C/CO | 65.0 ± 0.6 |
| CC(=O)CC(F)N(C)C | 65.4 ± 2.1 |